Computed reactions and their energies (gas phase, electronic energies; reactants and products apart; closed-shell steps only; ±3 kJ/mol)

# CC1=C(CF)C=CCC1

| product | reaction energy (kJ/mol) |
|---|---|
| CC1CC=CC=C1CF | -2 |
| CC1=CCCC=C1CF | -4 |
| C[C@H]1C(CF)=C[C@@H]2C[C@H]12 | +48 |
| C[C@]12C[C@H]1CC=C2CF | +44 |
| C=C1CCCC=C1CF | -4 |
| CC1=CC[C@H]2C[C@@]12CF | +37 |

# O=C(S)/C(BCS)=C\O

| product | reaction energy (kJ/mol) |
|---|---|
| O=C/C(BCS)=C(\O)S | +10 |

# C=C(C)CCC(Br)PC

| product | reaction energy (kJ/mol) |
|---|---|
| C=C(C)CCC=[PH](C)Br | +46 |
| C[C@H]1CC[C@H](Br)P(C)C1 | -100 |
| C#CC.CCC(Br)PC | +152 |

# CCC(O)C(=O)SC

| product | reaction energy (kJ/mol) |
|---|---|
| CCC=O.CS.[C-]#[O+] | +116 |
| CCC(O)C(=S)OC | +55 |
| C/C=C/C(=O)SC.O | +48 |
| CC/C(O)=C(\O)SC | +68 |
| CC.CSC(=O)C=O | +86 |
| C=S.CCC(O)C=O | +166 |

# CC[C@H](C)[C@](C)(C=O)CS

| product | reaction energy (kJ/mol) |
|---|---|
| C=S.CCC(C)/C(C)=C/O | +133 |

# C=CNC(C)(NC)OC(=C)C

| product | reaction energy (kJ/mol) |
|---|---|
| C=CN/C(C)=N/C.CC(C)=O | -21 |
| C=C[N-]C(C)([NH2+]C)OC(=C)C | +193 |

# CC(C)(C)[SH+]Cc1ccc(Cl)cc1

| product | reaction energy (kJ/mol) |
|---|---|
| CC(C)C[SH+]Cc1ccc(Cl)cc1 | +16 |

# C#CC(C)C(C)(C)C(C)(C)N

| product | reaction energy (kJ/mol) |
|---|---|
| C=C(C)C(C)(C)N.C=C=CC | +73 |
| C#C.C=CC(C)(C)C(C)(C)N | +105 |

# CCC(C)(Cl)SSC

| product | reaction energy (kJ/mol) |
|---|---|
| C=C(CC)SSC.Cl | +81 |
| C/C=C(/C)SSC.Cl | +72 |
| C=S.CCC(C)(S)Cl | +142 |

# COC(O)/C(CN)=N/O

| product | reaction energy (kJ/mol) |
|---|---|
| C=C(N=O)C(O)OC.N | +139 |
| CO.NC/C(C=O)=N\O | +55 |
| C=O.NC/C(=C/O)NO | +123 |
| COC=O.NC/C=N\O | +16 |

# C#CC(C)(O)O.O=CC12C=C1O2

| product | reaction energy (kJ/mol) |
|---|---|
| C#C[C@](C)(O)O[C@@H](O)[C@@]12C=C1O2 | -56 |

# CC(CO)C(=O)[SiH3]

| product | reaction energy (kJ/mol) |
|---|---|
| C/C=C(/O)[SiH3].C=O | +114 |
| CC1CO[SiH2]C1=O.[H][H] | -30 |
| C/C(CO)=C(/O)[SiH3] | +21 |
| CC(CO)C(O)=[SiH2] | +117 |
| CC(C=O)CO[SiH3] | -101 |
| C/C=C\O.O=C[SiH3] | +123 |
| C=O.CCC(=O)[SiH3] | +87 |